Easiest computed reactions found for COCCN, by partner (electronic energies, gas phase; reactants and products apart; closed-shell steps only; from a machine-learned potential, ±3 kJ/mol)

formic acid: COCCNC=O.O, barrier 166 kJ/mol, ΔE -29 kJ/mol
hydrogen chloride: CO.NCCCl, barrier 208 kJ/mol, ΔE -9 kJ/mol
nitrone: COCCNCN(C)O, barrier 111 kJ/mol, ΔE -60 kJ/mol
isoprene: C=C(C)CCC(CN)OC, barrier 348 kJ/mol, ΔE -90 kJ/mol
N,N-dimethylvinylamine: COCCNCCN(C)C, barrier 255 kJ/mol, ΔE -45 kJ/mol
silane: COCCN[SiH3].[H][H], barrier 178 kJ/mol, ΔE -28 kJ/mol